Lowest calculated barriers found (gas phase, electronic energies; products apart; machine-learned potential)

Reactions of CN1CC2SC=C21

| product | barrier (kcal/mol) | reaction energy (kcal/mol) | kind |
|---|---|---|---|
| CN1CC=C1C=S | 19.3 ± 2.1 | -23.3 ± 0.5 | ring opening |
| C=CSC=C=NC | 42.3 ± 0.6 | -25.8 ± 0.5 |  |

Reactions of C=C(F)C(C)[SiH2]CS

| product | barrier (kcal/mol) | reaction energy (kcal/mol) | kind |
|---|---|---|---|
| C[C@@H]1[SiH2]CS[C@@]1(C)F | 44.0 ± 0.6 | -20.4 ± 0.6 |  |
| C=C(F)[C@@H](C)[Si@H](C)S | 67.5 ± 0.6 | -29.7 ± 0.6 |  |
| C=C(F)C(C)C[SiH2]S | 69.6 ± 0.6 | -18.8 ± 0.6 |  |
| C=C=C(C)[SiH2]CS.F | 70.1 ± 0.6 | 21.9 ± 0.6 | loss of hydrogen fluoride |
| C=C(F)C(C)[SiH3].C=S | 75.9 ± 0.6 | 35.1 ± 0.6 |  |
| C[C@@H]1[C@H](F)C[Si@H]1CS | 79.7 ± 0.6 | -4.9 ± 0.6 |  |